Easiest reactions found, calculated (gas phase, no zero-point energy; relative to separate molecules; products apart, ions in contact; closed-shell steps only; machine-learned potential)

N=NCC1CC1.OC/N=N/CBr
* OC/N=[NH+]/CBr.[N-]=NCC1CC1, activation energy 125 ± 9 kJ/mol; ΔE 52 ± 9 kJ/mol  (hydrogen transfer between molecules)
* OCNN(CBr)N/N=C/C1CC1, activation energy 135 ± 4 kJ/mol; ΔE -22 ± 4 kJ/mol  (addition)

NCCOC=S.S=C1CCSN1
* NCCOC(S)SC1=CCSN1, activation energy 134 ± 4 kJ/mol; ΔE 30 ± 4 kJ/mol  (addition)
* NCCO.S=CN1SCCC1=S, activation energy 189 ± 4 kJ/mol; ΔE -12 ± 4 kJ/mol

CC1(CCl)NCC=C1O
* CCl.Cc1[nH]ccc1O, activation energy 254 ± 3 kJ/mol; ΔE 12 ± 3 kJ/mol  (loss of chloromethane)
* CC1(CCl)NCCC1=O, activation energy 279 ± 3 kJ/mol; ΔE -48 ± 3 kJ/mol  ([1,3] hydrogen shift)
* C[C@]1(CCl)N2CC[C@]21O, activation energy 334 ± 3 kJ/mol; ΔE 125 ± 3 kJ/mol
* C/C(CCl)=N\C/C=C/O, activation energy 357 ± 3 kJ/mol; ΔE 61 ± 3 kJ/mol
* C/C(CCl)=N/C/C=C/O, activation energy 358 ± 3 kJ/mol; ΔE 66 ± 3 kJ/mol
* CC(CCl)NCC=C=O, activation energy 371 ± 3 kJ/mol; ΔE 53 ± 3 kJ/mol

C=CN(O)C(CN)CC=C=N
* C/C=[N+](\[O-])C(CN)CC=C=N, activation energy 121 ± 3 kJ/mol; ΔE -35 ± 3 kJ/mol  ([1,4] hydrogen shift)
* C=C=NC(CN)CC=C=N.O, activation energy 296 ± 3 kJ/mol; ΔE -76 ± 3 kJ/mol  (loss of water)
* C=CN=O.N=C=CCCCN, activation energy 406 ± 3 kJ/mol; ΔE 106 ± 3 kJ/mol

COC(C)(C#N)CF
* C=O.CC(=C=N)CF, activation energy 256 ± 2 kJ/mol; ΔE 139 ± 2 kJ/mol  (loss of formaldehyde)
* C=C(C#N)CF.CO, activation energy 297 ± 2 kJ/mol; ΔE 68 ± 2 kJ/mol  (loss of methanol)
* COC(C)(F)CC#N, activation energy 306 ± 2 kJ/mol; ΔE -61 ± 2 kJ/mol
* C/C(C#N)=C\F.CO, activation energy 310 ± 2 kJ/mol; ΔE 55 ± 2 kJ/mol  (loss of methanol)
* C/C(C#N)=C/F.CO, activation energy 312 ± 2 kJ/mol; ΔE 59 ± 2 kJ/mol  (loss of methanol)
* COCC(C)(F)C#N, activation energy 317 ± 2 kJ/mol; ΔE -1 ± 2 kJ/mol
* CC1(CF)[C]NCO1, activation energy 340 ± 2 kJ/mol; ΔE 116 ± 2 kJ/mol

C=C=CC(C)F.FC1(Cl)O[SiH2]1
* C[C@H](F)/C=C\C[Si@H]1O[C@@]1(F)Cl, activation energy 112 ± 3 kJ/mol; ΔE -193 ± 3 kJ/mol  (addition)
* C/C(=C\[C@H](C)F)[Si@@H]1O[C@@]1(F)Cl, activation energy 134 ± 3 kJ/mol; ΔE -202 ± 3 kJ/mol  (addition)

C#C[C@H](F)C[C@H](C)CC
* C#C/C=C/C(C)CC.F, activation energy 250 ± 3 kJ/mol; ΔE 30 ± 3 kJ/mol  (loss of hydrogen fluoride)
* C#CC(F)CC=C.CC, activation energy 385 ± 9 kJ/mol; ΔE 100 ± 3 kJ/mol  (loss of ethane)
* C=C1[C@H]([C@H](C)CC)[C@H]1F, activation energy 436 ± 3 kJ/mol; ΔE 23 ± 3 kJ/mol
* C#C.C[C@@H]1CC[C@H](F)C1, activation energy 440 ± 9 kJ/mol; ΔE 33 ± 3 kJ/mol  (loss of acetylene)

C=CC(O)(CC)CCC
* CCCC(C)C(=O)CC, activation energy 312 ± 2 kJ/mol; ΔE -65 ± 2 kJ/mol
* C=C=C(CC)CCC.O, activation energy 331 ± 2 kJ/mol; ΔE 100 ± 2 kJ/mol  (loss of water)
* C=CC(=O)CC.CCC, activation energy 366 ± 2 kJ/mol; ΔE 35 ± 2 kJ/mol
* C=C.CCCC(=O)CC, activation energy 370 ± 2 kJ/mol; ΔE 45 ± 2 kJ/mol  (loss of ethylene)